Easiest reactions found, calculated (gas phase, electronic energies; reactants and products apart; ±3 kJ/mol)

{"reactant": "CC(=O)O.NCB(O)O", "reactions_kj_mol": [{"product": "CC(=O)[NH2+]C[B-](O)(O)O", "barrier": 99, "reaction_energy": 54}, {"product": "CC(=O)OB(O)CN.O", "barrier": 129, "reaction_energy": 26}, {"product": "CC1=[NH+]C[B-](O)(O)O1.O", "barrier": 168, "reaction_energy": -10}, {"product": "CC(=O)C(N)B(O)O.O", "barrier": 298, "reaction_energy": 21}, {"product": "CC(O)(O)C(N)B(O)O", "barrier": 326, "reaction_energy": -7, "type": "addition"}]}